Loss of hydrogen: 12 computed examples (gas phase, no zero-point energy; products apart, ions in contact; closed-shell steps only)

(reaction energy; kcal/mol)
- COCCC#CN → COCC=C=C=N.[H][H]: 38.2 ± 0.5
- C/C=C(\NC)[SiH2]N → C=C/C(=N/C)[SiH2]N.[H][H]: 38.4 ± 0.5
- [BH3-]/[NH+]=C\O → BNC=O.[H][H]: 1.4 ± 0.3
- CC1NC=C(F)C12[BH2-][SH+]2 → C[C@H]1NC=C(F)[C@@]12BS2.[H][H]: 15.7 ± 0.6
- B/C(CC)=N/O → B/C(=C\C)N=O.[H][H]: 49.5 ± 0.4
- C[SiH2]C(S)CBr → C[Si@H]1S[C@@H]1CBr.[H][H]: 13.4 ± 0.4
- C[SiH2]C(O)=C=S → C[SiH]1OC1=C=S.[H][H]: 26.1 ± 0.5
- CC[C@H]1CCS[C@@H]1F → CC[C@H]1C=CS[C@@H]1F.[H][H]: 35.0 ± 0.6
- CCC(C)C(C)(C)C[SiH3] → CCC1C[SiH2]CC1(C)C.[H][H]: 9.9 ± 0.6
- C[BH2-][OH+]COC(C)=O → CBOCOC(C)=O.[H][H]: -16.4 ± 0.6
- ONC[S-] → [H][H].[O-]NC=S: 16.5 ± 0.3
- C/C(=C\N)N(C)C → C=C(C=N)N(C)C.[H][H]: 29.4 ± 0.5